Dissociation, calculated barrier and reaction energy (gas phase, no zero-point energy; products apart, ions in contact; machine-learned potential)

(barrier, reaction energy; eV)
CC([O-])C#N>>CC=O.[C-]#N  0.23 ± 0.02  -0.07 ± 0.02
CC(=O)NC(C)[O-]>>CC(=N)[O-].CC=O  0.24 ± 0.02  0.08 ± 0.02
CC([O-])CC(=O)O>>C=C([O-])O.CC=O  0.28 ± 0.01  0.08 ± 0.01
CC(=O)CC(C)[O-]>>C=C(C)[O-].CC=O  0.44 ± 0.01  0.16 ± 0.01
C#CC(C)[O-]>>CC=O.[C-]#C  0.56 ± 0.01  0.43 ± 0.01
CC#CC(C)[O-]>>CC=O.[C-]#CC  0.61 ± 0.01  0.47 ± 0.01
NC(Br)C1=CCN1>>[Br-].[NH2+]=CC1=CCN1  0.73 ± 0.02  0.33 ± 0.02
C#CCC(C)[O-]>>CC=O.[CH-]=C=C  0.75 ± 0.01  0.59 ± 0.01
C#CC(Br)(CC)NC=O>>C#C/C(CC)=[NH+]\C=O.[Br-]  1.23 ± 0.03  0.81 ± 0.03
C=C(C)OC=[N+]=C=C(C)[O-]>>CC(=O)C#N.[CH]OC(=C)C  1.69 ± 0.03  1.54 ± 0.03